Isomers by computed energy, kcal/mol (gas phase, electronic energies; best shapes found)

CCC(=O)/C=C\C=C/C(=O)Cl  0.0
CCC(=O)C1C/C1=C\C(=O)Cl  16.8 ± 0.8
CC/C(O)=C/C=C=CC(=O)Cl  19.4 ± 0.8
CCC(=O)C1C=C1CC(=O)Cl  31.3 ± 0.8
C/C=C(\O)C1C=C1CC(=O)Cl  43.0 ± 0.8
CC/C(O)=C1C=C\1CC(=O)Cl  54.2 ± 0.8

CNCC1=NSC1=O  0.0
CNC1SN=C1C=O  2.5 ± 2.1
CNCC(=C=O)N=S  15.6 ± 2.1

CP1NCCC1(C)N  0.0
C=CC(C)(N)P(C)N  10.1 ± 0.6
CCNP(C)C(C)=N  10.8 ± 0.6
CC1=P(C)(N)NCC1  15.0 ± 0.6
C=PC(C)(N)CCN  30.6 ± 0.6

CC1(Cl)CSSC1=O  0.0
CC1(CCl)SSC1=O  8.1 ± 0.6
C=C(C)SSC(=O)Cl  12.5 ± 0.6
CC1(C(=O)Cl)CS1=S  28.7 ± 0.6